Isomers by computed energy, kcal/mol (electronic energies, gas phase; best shapes found; from a machine-learned potential)

isomer,energy
Cc1nc[nH]c1P,0.0
Cc1[nH]cnc1P,1.4 ± 0.5
CC1=NCNC1=P,14.7 ± 0.5
CC1=NCN=C1P,15.8 ± 0.5
CC1=NCN2PC12,25.8 ± 0.5
C=C1NCN=C1P,26.3 ± 0.5
C/C=N/CN=C=P,43.3 ± 0.5

isomer,energy
CCC(=S)C(C)OC=O,0.0
C[C@@H]1O[C@H]2OC[C@]1(C)S2,3.2 ± 0.7
C=C1S[C@H](OC)O[C@H]1C,17.7 ± 0.7
C=C(SC=O)C(C)OC,21.9 ± 0.7
C=CC(=C)SC(O)OC,31.8 ± 0.7

isomer,energy
NC1=C(N)[C@H]2C[C@H]2CC1,0.0
C=CCCC(=N)C(=C)N,7.4 ± 0.6
C=CC/C=C(\N)C(=C)N,11.1 ± 0.6
C=CCC1CC(N)=C1N,20.8 ± 0.6
C=C1CC1/C(N)=C(\C)N,30.4 ± 0.6
NC1=C(N)[C@H]2C[C@@H]2CC1,85.2 ± 2.1

isomer,energy
CCP(OC=O)C(C)C,0.0
CCPC(C)(C)C(=O)O,2.5 ± 0.6
CCP(O)C(C)(C)C=O,3.4 ± 0.6
CCP1OC(O)C1(C)C,14.6 ± 0.6
C/C=P/C(C)(C)C(O)O,30.8 ± 0.6

isomer,energy
CC1(C)OCN(S)C1=O,0.0
COC1=NCOC1(C)S,9.1 ± 0.7
CO[C@]12SN1CO[C@@H]2C,34.5 ± 0.6
COC1=C(C)OCN1S,40.5 ± 0.6
COC1=[N+](S)[CH-]OC1C,79.9 ± 0.6

isomer,energy
FC12C=CCB1NCCC2,0.0
C=CCC1C=C(F)B(N)C1,7.0 ± 0.7
C=CCC1(F)C=CCB1N,11.2 ± 0.7
C=CC/C(F)=C\C=C/BN,27.0 ± 0.7

isomer,energy
CC1CCSPC1,0.0
C[C@H]1CPS[C@H]1C,0.8 ± 0.5
CCC(C)CP=S,10.3 ± 0.5
C/C=C(/C)CPS,16.9 ± 0.5
C=CC(C)CPS,22.2 ± 0.5
C[C@@H](C=P)[C@H](C)S,33.8 ± 0.5

isomer,energy
C=C(NC)C(=S)Cl,0.0
C[C@]12NC[C@@]1(Cl)S2,10.9 ± 0.5
C=C1NCC1(S)Cl,13.7 ± 0.5

isomer,energy
CBOC(C)c1cccs1,0.0
BOC(CC)c1cccs1,12.0 ± 0.7
C[BH-]1C[O+]1Cc1cccs1,50.2 ± 0.7
C[BH2-]O/C=C\C1=[S+]C=CC1,55.1 ± 0.7
C[BH2-][O+]1CC1c1cccs1,65.8 ± 0.7
C[BH-]1[O+]2CC2C12C=CCS2,68.2 ± 0.7

isomer,energy
C=C(CNC)C(=O)CS,0.0
C=NC/C(C)=C(\O)CS,3.0 ± 0.6
CN1CC1(C)C(=O)CS,7.5 ± 0.6
CN1CC1(C)/C(O)=C/S,14.0 ± 0.6
CN1C[C@]1(C)[C@@]1(O)CS1,14.1 ± 0.6